Calculated barriers (gas phase, electronic energies; relative to separate molecules; closed-shell steps only)

reaction, barrier (kJ/mol)
NC1(S)OCC=C1O -> N.OC1=CCOC1=S | 128 ± 2
NC1(S)OCC=C1O -> NC(=S)/C(O)=C\CO | 140 ± 2
NC1(S)OCC=C1O -> N=C1OCC=C1O.S | 142 ± 2
NC1(S)OCC=C1O -> Nc1occc1O.S | 143 ± 2
NC1(S)OCC=C1O -> [NH3+]C1([S-])OCC=C1O | 149 ± 2
NC1(S)OCC=C1O -> C=CC(O)(S)C(N)=O | 211 ± 2
NC1(S)OCC=C1O -> N[C@]12OCC[C@@]1(O)S2 | 223 ± 2
NC1(S)OCC=C1O -> N=C(S)/C(O)=C\CO | 229 ± 2
NC1(S)OCC=C1O -> NC(=S)OC/C=C/O | 312 ± 2
O=C=C(O)C(=O)N(P)S -> O=C1SN(P)C(=O)C1O | 112 ± 3
O=C=C(O)C(=O)N(P)S -> O=c1c(O)c(O)sn1P | 173 ± 3
C/N=C/C1=NC(C)C1 -> C=C(/C=N/C)/N=C/C | 141 ± 2
C/N=C/C1=NC(C)C1 -> C/N=C/C#N.C=CC | 302 ± 9
COCO/C=C\C=[NH+]\C(C)=O -> C=O.C=[O+]C/C=C/NC(C)=O | 182 ± 3
O=C(F)C(=O)P1C=CNC1 -> C=N/C=C\P=C(/O)C(=O)F | 157 ± 3
O=C(F)C(=O)P1C=CNC1 -> O=C1P2CN=C[C@H]2[C@]1(O)F | 195 ± 3
O=C(F)C(=O)P1C=CNC1 -> O=CC(=O)F.c1cpc[nH]1 | 231 ± 3
O=C(F)C(=O)P1C=CNC1 -> O=C1P2C=CN(C2)C1(O)F | 232 ± 3
O=C(F)C(=O)P1C=CNC1 -> C1=NCP=C1.O=CC(=O)F | 240 ± 3
O=C(F)C(=O)P1C=CNC1 -> O=C1[C@H](F)O[C@H]2C=NCP12 | 301 ± 3
N#CC#CN=C(Cl)Cl -> N#CC(Cl)=C=N[C]Cl | 252 ± 2
CC[C@H]1C[C@]1(C)CC -> C=C(CC)C(C)CC | 300 ± 9
CC[C@H]1C[C@]1(C)CC -> C/C=C/C(C)(C)CC | 327 ± 8
CC[C@H]1C[C@]1(C)CC -> C/C=C(\C)C(C)CC | 330 ± 8
CC[C@H]1C[C@]1(C)CC -> CCC(C)(C)C1CC1 | 497 ± 8
OCC(Cl)C1=CC1 -> C=O.ClC=C1CC1 | 181 ± 2
OCC(Cl)C1=CC1 -> Cl.O/C=C/C1=CC1 | 238 ± 2
OCC(Cl)C1=CC1 -> ClC1COC12CC2 | 279 ± 2
OCC(Cl)C1=CC1 -> C=C(Cl)C1=CC1.O | 290 ± 2
OCC(Cl)C1=CC1 -> C=O.ClCC1=CC1 | 407 ± 2
C=C(F)/N=C/F.OC=C1CC1 -> C=C(F)NC(F)C1(C=O)CC1 | 62 ± 3
C=C(F)/N=C/F.OC=C1CC1 -> CC(F)(/N=C/F)C1(C=O)CC1 | 116 ± 3
C[C@H]1CCC[C@@H](F)C1=S -> CC1CCC=CC1=S.F | 251 ± 3
C[C@H]1CCC[C@@H](F)C1=S -> C=CCC(F)/C(S)=C\C | 268 ± 3
C[C@H]1CCC[C@@H](F)C1=S -> CC1=C(S)C(F)CCC1 | 268 ± 3
C[C@H]1CCC[C@@H](F)C1=S -> C=CCC(C)/C(S)=C\F | 280 ± 3
C[C@H]1CCC[C@@H](F)C1=S -> C/C=C/CCC(F)C=S | 285 ± 3
C[C@H]1CCC[C@@H](F)C1=S -> C[C@H]1CC[C@@H]2[C@@H](F)[C@]12S | 315 ± 3
C[C@H]1CCC[C@@H](F)C1=S -> CC1CCCS/C1=C/F | 320 ± 9
C=N[C@H]([C@H](C)O)P(C)C -> C/N=C/P(C)C.CC=O | 209 ± 3
C=N[C@H]([C@H](C)O)P(C)C -> C.C=NC(C=O)P(C)C | 397 ± 3
CCC(C)[BH-](C)/[N+](=C\N)CCl -> CCC(C)B(C)N(CN)CCl | 135 ± 3